Calculated reactions and barriers (electronic energies, gas phase; reactants and products apart; closed-shell steps only; machine-learned potential)

C/C(C[CH:3](C=[NH:4])[O:2]C=[CH2:1])=N/O → C/C(C/[CH:3]=C/[NH:4][CH2:1]C=[O:2])=N/O ([3,3] sigmatropic shift): broken O2–C3; formed C1–N4; ΔE -0.40 ± 0.03 eV   activation energy 1.61 ± 0.03 eV

C/C(C[CH:3](C=[NH:4])[O:2]C=[CH2:1])=N/O → C/C(C/[CH:3]=C\[NH:4][CH2:1]C=[O:2])=N/O ([3,3] sigmatropic shift): broken O2–C3; formed C1–N4; ΔE -0.42 ± 0.03 eV   activation energy 1.69 ± 0.03 eV

C/C(=N/O)[CH2:4][CH:3](C=N)[O:2]C=[CH2:1] → C([CH3:1])=[O:2].CC(=N/O)/[CH:4]=[CH:3]/C=N (loss of acetaldehyde): broken O2–C3, C4–H5; formed C1–H5; ΔE 0.14 ± 0.03 eV   activation energy 1.93 ± 0.03 eV

C=C[O:1][CH:2](C=N)[CH2:3]/C(C)=N\O → C=C[OH:1].CC(=N/O)/[CH:3]=[CH:2]/C=N (fragmentation): broken O1–C2, C3–H4; formed O1–H4; ΔE 0.54 ± 0.03 eV   activation energy 3.00 ± 0.03 eV

* * *

CC[C:1]#CO[S:2][F:3] → CC[C:1](=C=[O+][S-:2])[F:3] ([1,4] shift of a group): broken S2–F3; formed C1–F3; ΔE 0.94 ± 0.09 eV   activation energy 3.00 ± 0.09 eV

FSO[C:3]#[C:2]C[CH3:1] → FSO[CH:3]=[C:2]1C[CH2:1]1 (rearrangement): broken C1–H4; formed C1–C2, C3–H4; ΔE -0.33 ± 0.02 eV   activation energy 3.41 ± 0.09 eV

FSO[C:3]#C[CH2:2][CH3:1] → FSO[C:3](=C=[CH2:2])[CH3:1] ([1,3] shift of a group): broken C1–C2; formed C1–C3; ΔE -0.55 ± 0.02 eV   activation energy 3.61 ± 0.09 eV

* * *

CBC=[C:2]=[N:3]N.CC(=N)[PH2:1] → CB/C=[CH:2]\[N:3](N)[PH:1]C(C)=N (addition): broken P1–H4; formed P1–N3, H4–C2; ΔE -1.16 ± 0.03 eV   activation energy 1.58 ± 0.09 eV

* * *

C1OCC1[CH:3]=[CH2:2].O=S1OC12OOC2=[NH:1] → O=S1OC12OO/C2=[N:1]\[CH:3](C1COC1)[CH3:2] (addition): broken N1–H4; formed N1–C3, H4–C2; ΔE -0.96 ± 0.04 eV   activation energy 2.24 ± 0.04 eV